[1,5] shift of a group, calculated barrier and reaction energy (gas phase, electronic energies; closed-shell steps only)

(barrier, reaction energy; kcal/mol)
C=CC#CC1NCO1 | C1=C=CNCOCC=1 | 70 ± 1 | -3 ± 1
C#CC1OC=C(C)C=C1Cl | C#CC1OC=C(Cl)C=C1C | 50 ± 1 | 1 ± 1
PC1=NC(S)C=C1 | PC1=CC(S)C=N1 | 28 ± 1 | 2 ± 1
B/C(=C/C=C)NC | BC(=N)/C=C\CC | 66 ± 1 | -1 ± 1
C=C/C(Cl)=C(C=O)/N=N\C[SiH3] | C=CC([SiH3])(Cl)/C(C=O)=N\N=C | 38 ± 1 | -8 ± 1
C1=CNC2CC2=N1 | C=C1N=C[C@@H]2N[C@H]12 | 22 ± 1 | -23 ± 1
CC/C(C=O)=C(/N)C=O | C=C(C=O)/C(N)=C\OC | 79 ± 2 | 31 ± 1
CSC1C=CN=C1 | CSC1C=CC=N1 | 21 ± 1 | -2 ± 1
CCC/C(C)=C(/Cl)N=O | C=C(C)/C(Cl)=N\OCC | 62 ± 1 | -2 ± 1
CC#C/N=C\OCOC | COCC(C)=C=NC=O | 44 ± 1 | -20 ± 1
CC/C(=C/C#N)CCl | C=C(C=C=NCl)CC | 67 ± 2 | 49 ± 1
C=CC1=C(CC)C(C)C1 | C=C1/C(=C\CC)CC1C | 74 ± 1 | 3 ± 1